Calculated relative energies of isomers, kcal/mol (gas phase, electronic energies; best shapes found; from a machine-learned potential)

O=P(O)(O)/C=C\Br  0.0
O=P1(O)OC1CBr  25.7 ± 0.5
O=P([O-])([OH2+])/C=C\Br  31.2 ± 0.5
OP(O)(O)=C=CBr  39.9 ± 0.5

C=CCOC(=O)F  0.0
C=C(F)COC=O  9.7 ± 0.5
C=C1COC(F)O1  9.8 ± 0.5
C=C(CF)OC=O  12.9 ± 0.5

CC1=C(S)[N+](=C=C=O)[BH2-]C1  0.0
B/C=C(/C)S/C=N\C=C=O  6.9 ± 0.8
BC[C@]1(C)S[C@@H]1N=C=C=O  30.4 ± 0.8

C=CC1=CC(C)=CC1O  0.0
CC1=CC2OCC=C2C1  1.9 ± 0.4
C=C[C@]12CC(C)=C[C@H]1O2  13.7 ± 0.4
C=C=C1CC(C)=CC1O  15.3 ± 0.4
C=C=CC/C(C)=C\C=O  23.0 ± 0.4
C=C=C1C[C@H](C)[C@H]2O[C@@H]12  26.9 ± 0.4

CP(C)/C=C/c1cccs1  0.0
CP1CC1/C=C1/CC=CS1  23.2 ± 0.7
CP(C)/C=C/C=C=CC=S  48.5 ± 0.7

C=C(C)C(F)NC(C)C  0.0
C=C(C)C(F)NCCC  2.1 ± 0.6
C/C(=C\NC(C)C)CF  3.4 ± 0.6
CC(C)N1C(F)C1(C)C  12.0 ± 0.6